Easiest reactions found, calculated (gas phase, no zero-point energy; products apart; closed-shell steps only; machine-learned potential, ±3 kJ/mol)

product, reaction energy, barrier (kJ/mol)

Start: CP(C)CN(C=O)CCCl
C=CCl.CP(C)C/N=C/O	142	268
C=CN(C=O)CP(C)C.Cl	62	274
CP1CC(O)N(CCCl)C1	37	344
CP(C)C.O=C=NCCCl	33	383
C=CCl.CP(C)CNC=O	91	386
C=PC.CN(C=O)CCCl	125	411